[1,3] hydrogen shift, calculated (gas phase, no zero-point energy; closed-shell steps only)

barrier, reaction energy in kcal/mol
CC(O)/C=C/C=O → CC(O)C=C=CO: 72.7 ± 0.3, 24.9 ± 0.3
C/C(O)=C(\C)PO → C/C(=P\O)C(C)O: 54.7 ± 0.6, -0.9 ± 0.5
NC(=O)/C=C/CO → N=C(O)/C=C/CO: 45.0 ± 0.5, 10.8 ± 0.5
CC(=O)CC(=O)/C=C/C(O)S(C)(=O)=O → C=S(=O)(O)C(O)/C=C/C(=O)CC(C)=O: 64.0 ± 1.0, 47.4 ± 1.0
O=C(/C=C/CO)B(O)O → OCC=C=C(O)B(O)O: 68.0 ± 0.6, 19.0 ± 0.6
C=COC(C)C(=O)/C=C(/C)Br → C=CO/C(C)=C(O)\C=C(\C)Br: 69.8 ± 0.8, 12.0 ± 0.8
COC(N)C(C)=O → C=C(O)C(N)OC: 71.3 ± 0.5, 10.4 ± 0.5
COC(O)/C=C/C(=O)NC(C)=O → COC(O)C=C=C(O)NC(C)=O: 71.4 ± 0.8, 31.1 ± 0.8
N=C1CNN1S → N=C1C[NH2+]N1[S-]: 35.2 ± 0.4, 27.0 ± 0.4
NC(O)=C=CO → NC(=O)/C=C/O: 24.1 ± 0.4, -39.6 ± 0.4
O=C(S)/C=C\C(O)F → OC(=S)/C=C\C(O)F: 31.6 ± 0.6, 2.8 ± 0.6
Nc1ccc([SiH2]Cl)cc1 → N=C1C=CC([SiH2]Cl)=CC1: 80.8 ± 0.6, 28.3 ± 0.6
O=C(/C=C/C(O)Br)OC(F)(F)F → OC(=C=CC(O)Br)OC(F)(F)F: 82.0 ± 0.8, 41.1 ± 0.8
C=CC(F)(Br)C(=C)N → C=CC(F)(Br)C(C)=N: 65.7 ± 0.6, -4.4 ± 0.6
COCC(=O)/C=C/CO → COCC(O)=C=CCO: 72.2 ± 0.4, 25.6 ± 0.4